Computed reactions, easiest found (gas phase, no zero-point energy; relative to separate molecules; ±2 kJ/mol)

# NO.O=C=CCC=O
→ O=C1CCC(NO)O1: ΔE = -195 kJ/mol, barrier 28 kJ/mol
→ NOC(O)CC=C=O: ΔE = -61 kJ/mol, barrier 149 kJ/mol
→ NOC(=O)CCC=O: ΔE = -172 kJ/mol, barrier 179 kJ/mol